Calculated reaction path (gas phase, electronic energies; ±4 kJ/mol)

CCC(=O)C(=O)c1ccc(F)cc1 → C=C.O=CC(=O)c1ccc(F)cc1 (loss of ethylene)

Start (Å)
O 0.57 -1.42 1.10
C 0.18 -0.41 0.54
C 0.20 0.88 1.37
O 0.35 1.96 0.84
C -0.26 -0.42 -0.87
C -0.82 0.69 -1.51
C -1.24 0.59 -2.83
C -1.09 -0.61 -3.49
F -1.49 -0.70 -4.77
C -0.55 -1.73 -2.88
C -0.13 -1.63 -1.57
C 0.17 0.72 2.87
C 1.59 0.65 3.42
H -0.92 1.63 -0.99
H -1.68 1.44 -3.35
H -0.45 -2.65 -3.44
H 0.30 -2.48 -1.06
H -0.35 1.58 3.27
H -0.38 -0.19 3.13
H 2.11 -0.23 3.03
H 1.57 0.58 4.51
H 2.15 1.54 3.14

Saddle point (Å), 314 kJ/mol above the start
O 0.86 -1.35 1.30
C 0.52 -0.37 0.67
C 0.72 1.03 1.30
O 0.60 2.16 0.79
C -0.06 -0.45 -0.69
C -0.53 0.66 -1.38
C -1.07 0.51 -2.66
C -1.10 -0.76 -3.21
F -1.61 -0.91 -4.44
C -0.64 -1.88 -2.54
C -0.12 -1.72 -1.27
C -0.18 0.79 2.78
C 1.16 0.72 3.25
H -0.47 1.64 -0.93
H -1.44 1.35 -3.22
H -0.69 -2.85 -3.02
H 0.25 -2.57 -0.72
H -0.72 1.72 2.89
H -0.76 -0.12 2.80
H 1.81 0.78 1.75
H 1.62 -0.23 3.48
H 1.67 1.63 3.54

Product (Å), +124 kJ/mol from the start
O 2.18 -1.00 0.69
C 1.56 -0.08 0.18
C 2.02 1.31 0.62
O 1.76 2.35 0.08
C 0.46 -0.30 -0.78
C -0.22 0.74 -1.41
C -1.27 0.46 -2.28
C -1.62 -0.86 -2.49
F -2.63 -1.13 -3.33
C -0.97 -1.91 -1.88
C 0.08 -1.63 -1.02
C -0.82 0.58 2.46
C 0.22 0.40 3.28
H 0.07 1.76 -1.23
H -1.81 1.25 -2.79
H -1.28 -2.93 -2.08
H 0.62 -2.42 -0.53
H -1.40 1.49 2.49
H -1.11 -0.18 1.75
H 2.69 1.24 1.50
H 0.81 -0.51 3.25
H 0.51 1.15 4.00

Changing bonds at start, saddle and product (Å; atoms numbered as listed): C3-C12 1.51, 1.75, 3.46; C13-H20 1.09, 1.64, 3.16; C3-H20 2.76, 1.21, 1.10


C=[NH2+].CC(=C=O)B(O)O → CC1(B(O)O)C[NH2+]C1=O ([2+2] cycloaddition)

Start (Å)
C 0.40 0.67 0.32
C 0.23 2.07 -0.24
C 0.08 0.40 1.58
O -0.29 0.05 2.61
B 1.37 -0.37 -0.33
O 2.13 0.09 -1.35
O 1.29 -1.65 0.14
H 1.21 2.55 -0.34
H -0.39 2.70 0.40
H -0.21 2.03 -1.23
H 2.71 -0.52 -1.80
H 1.95 -2.27 -0.17
C -1.59 -0.49 -0.19
N -1.84 -1.48 0.62
H -2.14 0.43 -0.06
H -1.12 -0.70 -1.13
H -2.36 -1.35 1.47
H -1.38 -2.37 0.49

Saddle point (Å), 2 kJ/mol above the start
C 0.38 0.49 0.28
C 0.17 1.95 -0.11
C 0.29 0.15 1.58
O 0.05 -0.25 2.62
B 1.41 -0.40 -0.53
O 2.00 0.22 -1.57
O 1.53 -1.68 -0.11
H 1.11 2.49 -0.07
H -0.55 2.44 0.54
H -0.19 1.99 -1.13
H 2.62 -0.29 -2.11
H 2.17 -2.24 -0.56
C -1.47 -0.49 -0.13
N -2.05 -1.16 0.85
H -1.91 0.46 -0.40
H -1.04 -1.08 -0.92
H -2.64 -0.70 1.53
H -1.82 -2.12 1.03

Product (Å), -60 kJ/mol from the start
C -0.01 0.43 0.04
C 0.17 1.91 -0.25
C -0.10 0.05 1.49
O 0.30 0.30 2.56
B 1.12 -0.52 -0.61
O 2.10 0.07 -1.29
O 0.91 -1.85 -0.38
H 1.13 2.25 0.15
H -0.62 2.50 0.20
H 0.18 2.08 -1.32
H 2.78 -0.48 -1.69
H 1.55 -2.47 -0.75
C -1.41 -0.22 -0.16
N -1.29 -0.98 1.14
H -2.22 0.50 -0.08
H -1.54 -0.87 -1.01
H -2.10 -1.01 1.76
H -0.91 -1.91 1.00

Changing bonds at start, saddle and product (Å; atoms numbered as listed): C1-C13 2.35, 2.13, 1.55; C3-N14 2.85, 2.78, 1.61


CC(=O)OC(=O)C(=O)C(F)(F)F → C=C=O.O=C(O)C(=O)C(F)(F)F (loss of ketene)

Start (Å)
O -1.03 0.90 2.11
C -0.45 -0.05 1.67
C 0.23 -0.07 0.30
O 0.64 -1.08 -0.21
C -0.38 -1.38 2.46
F 0.88 -1.76 2.61
F -0.93 -1.23 3.65
F -1.04 -2.34 1.81
O 0.28 1.15 -0.22
C 0.92 1.23 -1.51
C -0.03 0.95 -2.62
O 2.06 1.55 -1.55
H 0.49 1.05 -3.57
H -0.86 1.65 -2.55
H -0.42 -0.06 -2.50

Saddle point (Å), 151 kJ/mol above the start
O -2.04 0.55 1.98
C -1.13 -0.07 1.53
C -0.45 0.27 0.20
O -0.49 -0.67 -0.66
C -0.55 -1.29 2.27
F 0.77 -1.34 2.11
F -0.81 -1.21 3.57
F -1.07 -2.42 1.81
O 0.08 1.38 0.07
C 1.63 1.29 -1.64
C 0.69 0.73 -2.50
O 2.55 1.61 -1.06
H 1.18 0.37 -3.40
H -0.13 1.42 -2.66
H 0.15 -0.12 -1.71

Product (Å), +85 kJ/mol from the start
O -1.93 0.71 2.28
C -1.15 0.01 1.71
C -0.53 0.43 0.37
O -0.19 -0.62 -0.37
C -0.70 -1.34 2.32
F 0.62 -1.45 2.26
F -1.08 -1.42 3.58
F -1.24 -2.36 1.65
O -0.41 1.58 0.07
C 1.91 1.24 -2.06
C 0.93 0.85 -2.86
O 2.75 1.54 -1.33
H 1.17 0.18 -3.66
H 0.02 1.42 -2.84
H 0.19 -0.28 -1.21

Bond lengths, start to saddle to product (Å; atoms in order): O9-C10 1.44, 2.31, 3.16; C11-H15 1.09, 1.28, 2.13; O4-H15 2.72, 1.35, 0.98